Loss of water, calculated barrier (gas phase, no zero-point energy; closed-shell steps only; machine-learned potential, ±0.6 kcal/mol)

(barrier; kcal/mol)
CCC(O)(Cl)COC | CC/C(Cl)=C\OC.O | 81
C=CC/C=N/O | C=CCC#N.O | 61
C[C@H]1CNC[C@@]1(C)O | C=C1CNCC1C.O | 70
C[C@H]1CNC(=O)[C@@H](O)N1 | CC1CNC(=O)C=N1.O | 67
CC1=C[C@H](O)[C@H](F)CC1 | CC1=CCC(F)C=C1.O | 66
CCC[Si@](N)(O)[C@H](C)O | C=C[Si](N)(O)CCC.O | 66